Computed activation energies (electronic energies, gas phase; relative to separate molecules; from a machine-learned potential)

reaction, barrier (kcal/mol)
C[C@@]1(C=O)CN(CN)[C@@]1(C)N >> C/C(N)=C(/C)C=O.C=NCN  53.9 ± 0.8
C[C@@H]1C[C@]1(Cl)C(C)(F)F >> C=C(C(C)Cl)C(C)(F)F  54.2 ± 0.7
C[C@@H]1C[C@]1(Cl)C(C)(F)F >> C=C(F)[C@@]1(Cl)C[C@H]1C.F  65.0 ± 0.6
C[C@@H]1C[C@]1(Cl)C(C)(F)F >> C/C=C/C(Cl)C(C)(F)F  70.4 ± 0.6
C[C@@H]1C[C@]1(Cl)C(C)(F)F >> C=CCC(Cl)C(C)(F)F  72.6 ± 2.1
C[C@@H]1C[C@]1(Cl)C(C)(F)F >> CC1=C(C(C)(F)F)C1.Cl  76.8 ± 0.6
C[C@@H]1C[C@]1(Cl)C(C)(F)F >> C/C(F)=C(/Cl)C(C)CF  83.2 ± 0.6
C[C@@H]1C[C@]1(Cl)C(C)(F)F >> CC(F)(F)[C@]1(C)C[C@@H]1Cl  95.5 ± 0.6
CN/N=C(/C)C(=N)OC >> C/N=N/C(C)=C=N.CO  52.3 ± 0.7
C[C@@H]1[C@@H](F)N1C.OCSC[SiH3] >> C=O.C[C@@H]1[C@@H](F)N1C.[SiH3]CS  26.1 ± 0.8
O=Cc1cocc1OCS >> C=S.O=CC1=COCC1=O  32.3 ± 0.7
O=Cc1cocc1OCS >> C=S.O=Cc1cocc1O  47.5 ± 0.7
O=Cc1cocc1OCS >> O=CC1=C2OCSC2OC1  57.9 ± 0.7
O=Cc1cocc1OCS >> O=CSCOc1ccoc1  65.4 ± 0.8
C#CC/C=C(\O)CC >> C=C1CC1C(=O)CC  44.2 ± 0.3
C#CC/C=C(\O)CC >> C#C.C=CC(=O)CC  52.0 ± 0.4
C#CC/C=C(\O)CC >> C=C1CC1/C(O)=C/C  54.7 ± 0.3
C#CC/C=C(\O)CC >> C=C/C=C\C(=O)CC  64.3 ± 0.3
C#CC/C=C(\O)CC >> C#CCCC(=O)CC  64.8 ± 0.3
C#CC/C=C(\O)CC >> CCC(=O)C1C=CC1  77.6 ± 0.4
C[C@@H](Cl)[C@@](N)(O)P >> CC(Cl)C(=O)P.N  38.3 ± 0.5
C[C@@H](Cl)[C@@](N)(O)P >> CC(N)C(=O)P.Cl  38.7 ± 0.5
C[C@@H](Cl)[C@@](N)(O)P >> CC(Cl)C(=N)P.O  55.8 ± 0.5
C[C@@H](Cl)[C@@](N)(O)P >> C=CC(N)(O)P.Cl  59.6 ± 0.5
C[C@@H](Cl)[C@@](N)(O)P >> C/C(Cl)=C(\N)P.O  61.2 ± 0.5
C[C@@H](Cl)[C@@](N)(O)P >> CCCl.NC(=O)P  75.5 ± 0.5
C#CNN(C)O.C=NC1=C(F)C1 >> C=N[C@@H]1C[C@@]1(F)C=C=NN(C)O  20.0 ± 0.8
C#CNN(C)O.C=NC1=C(F)C1 >> CN(O)NC1=CC2(F)CC2=NC1  21.0 ± 0.8
C#CNN(C)O.C=NC1=C(F)C1 >> C=N[C@@]1(C=C=NN(C)O)C[C@H]1F  23.1 ± 0.9